[R]CC(=O)C=C(O)C(=C)C ([1,5] hydrogen shift): calculated barriers for 6 substituents R (gas phase, electronic energies; lowest routes found)

R = hydroxymethyl: C=C(C)/C(O)=C/C(=O)CCO → C=C(C)C(=O)/C=C(\O)CCO

R,barrier / kcal/mol,reaction energy / kcal/mol
propynyl,3.7 ± 0.5,1.3 ± 0.5
allyl,4.3 ± 0.5,1.1 ± 0.5
H,4.6 ± 0.4,0.3 ± 0.4
oxiranyl,4.3 ± 0.5,2.2 ± 0.5
hydroxymethyl,6.2 ± 0.4,2.8 ± 0.4
difluoromethyl,3.8 ± 0.8,1.4 ± 0.8